Computed activation energies (gas phase, electronic energies; relative to separate molecules)

F[SiH](S)C(=[O:1])[S:2][SiH3:3]>>F[SiH](S)C([O:1][SiH3:3])=[S:2]
broken S2–Si3; formed O1–Si3
barrier 13.5 ± 0.5 kcal/mol

O=[C:1]([S:2][SiH3])[SiH:3](F)S>>F[SiH:3](S)[S:2][SiH3].[O+]#[C-:1]
broken C1–S2, C1–Si3; formed S2–Si3
barrier 18.0 ± 0.5 kcal/mol

O=[C:1]([S:2][SiH3:3])[SiH:4](F)[SH:5]>>[O+]#[C:1][SiH:4](F)[S-:2].[SiH3:3][SH:5]
broken C1–S2, S2–Si3, Si4–S5; formed S2–Si4, Si3–S5
barrier 44.7 ± 0.5 kcal/mol

O=C(S[SiH3:1])[SiH](F)[SH:2]>>O=C1S[SiH2:1][S:2][SiH]1F.[H:3][H:4]
broken Si1–H3, S2–H4; formed Si1–S2, H3–H4
barrier 45.9 ± 0.5 kcal/mol

F[SiH:2](S)C(S[SiH3])=[O:1]>>F/[Si:2](S)=C(\S[SiH3])[OH:1]
broken Si2–H3; formed O1–H3
barrier 59.1 ± 0.5 kcal/mol

CCO[C:4]#C[CH3:3].FC(F)[C:1]1=[CH:2]N1>>CCO[C:4](=C=[CH2:3])[C@@H:2]1N[C@H:1]1C(F)F
broken C3–H5; formed C1–H5, C2–C4
barrier 14.0 ± 0.9 kcal/mol

CCO[C:4]#[C:3]C.FC(F)[C:1]1=C[NH:2]1>>CCO[C:4]1=[C:3](C)[C:1]1(C=[NH:2])C(F)F
broken C1–N2; formed C1–C3, C1–C4
barrier 15.1 ± 0.9 kcal/mol

F/C=[C:1]1\[C]N=C[NH:2]1>>FC=[C:1]=C=NC=[NH:2]
broken C1–N2
barrier 19.6 ± 2.1 kcal/mol

F/C=C1\[C]N=[CH:2][NH:1]1>>F/C=C1\C#[N+][CH2:2][N-:1]1
broken N1–H3; formed C2–H3
barrier 57.6 ± 2.1 kcal/mol

F/C=C1/[NH:1]C=N[C:2]1>>F/C=C1/[N:1]2C=N[CH:2]12
broken N1–H3; formed N1–C2, C2–H3
barrier 62.3 ± 2.1 kcal/mol

F/C=[C:1]1/[NH:2]C=N[C:3]1>>F/C=[CH:1]/[N:2]=C\[N+]#[C-:3]
broken C1–C3, N2–H4; formed C1–H4
barrier 63.9 ± 2.1 kcal/mol

C[C@@]1(N)CC[C@:1](C)([OH:2])[O:3]C1>>CC(N)(CC[C:1](C)=[O:2])C[OH:3]
broken C1–O3, O2–H4; formed O3–H4
barrier 47.9 ± 0.7 kcal/mol

C[C@]1(N)CO[C@@:2](C)([OH:3])[CH2:1]C1>>CC(N)(CO[C:2](C)=[O:3])C[CH3:1]
broken C1–C2, O3–H4; formed C1–H4
barrier 84.6 ± 0.7 kcal/mol